Computed reactions and barriers (gas phase, no zero-point energy; machine-learned potential)

NC1=C[O:1][CH:2]1C=S → N/C(C=[O:1])=[CH:2]/C=S (ring opening): broken O1-C2; barrier 24.5 ± 0.5 kcal/mol; ΔE -38.7 ± 0.6 kcal/mol

C1=[C:2]([NH2:1])[CH:3](C=[S:4])O1 → C(O/[CH:3]=C/[SH:4])=[C:2]=[NH:1] (rearrangement): broken N1-H5, C2-C3; formed S4-H5; barrier 36.0 ± 0.5 kcal/mol; ΔE +4.6 ± 0.5 kcal/mol

N[C:1]1=C[O:2][CH:3]1[CH:4]=[S:5] → N[C:1]1(C=[O:2])[C@H:3]2[C@H:4]1[S:5]2 (rearrangement): broken O2-C3; formed C1-C4, C3-S5; barrier 36.7 ± 0.6 kcal/mol; ΔE -2.5 ± 0.5 kcal/mol

C1=C([NH2:1])C(C=[S:2])O1 → C1=C([NH-:1])C(C=[SH+:2])O1 ([1,5] hydrogen shift): broken N1-H3; formed S2-H3; barrier 39.7 ± 2.1 kcal/mol; ΔE +38.8 ± 2.1 kcal/mol

NC1=CO[CH:1]1C=[S:2] → NC1=CO/[C:1]1=C/[SH:2] ([1,3] hydrogen shift): broken C1-H3; formed S2-H3; barrier 58.4 ± 0.5 kcal/mol; ΔE +0.3 ± 0.5 kcal/mol